Substituent effects on [R]CC=C=O with phosphaethene (addition), computed (gas phase, no zero-point energy; relative to separate molecules; lowest routes found; ±3 kJ/mol)

R = cyanomethyl: C=P.N#CCCC=C=O → N#CCCC#COCP

R,barrier / kJ/mol,reaction energy / kJ/mol
bromo,174,72
ethyl,170,65
carbamoyl,179,70
chloro,174,72
cyanomethyl,173,66
methoxycarbonyl,177,69
H,170,63
2-oxopropyl,173,67